[3,3] sigmatropic shift, calculated (gas phase, electronic energies; closed-shell steps only)

barrier, reaction energy in kcal/mol
C=C=C(F)SC(=C)O | OC(=S)CCC#CF | 25.3 ± 0.6 | -4.2 ± 0.6
C#CC(=N)N=C=C(C=O)NC | CNC(C#N)(C=O)C=C=C=N | 21.8 ± 0.8 | -12.9 ± 0.8
C=CSC/N=C/O | C=NC(O)CC=S | 29.3 ± 0.5 | 7.2 ± 0.5
OC1=CCCC=CC1 | C=C[C@H]1C[C@@]1(O)C=C | 45.7 ± 0.5 | 26.8 ± 0.4
C[C@H]([SiH3])[C@@H]1CC(=O)C1=C=O | C=C1OC(=O)/C1=C\C(C)[SiH3] | 79.8 ± 0.7 | -1.1 ± 0.7
[SiH3]C1C=CNN1C=S | N=C[C@H]1SC=N[C@H]1[SiH3] | 47.6 ± 0.6 | -21.2 ± 0.6
C=C(Cl)[C@]1(SC(C)=S)C[C@H]1C | CC(=S)SC/C(Cl)=C1/CC1C | 33.7 ± 0.8 | 9.3 ± 0.8
NS/C=C1/CC1/N=N/O | C=C1C=NN(O)C1SN | 46.0 ± 0.6 | -21.1 ± 0.6
C=C=C1CC1(O)C=C | OC1=CCCC#CC1 | 22.4 ± 0.4 | -15.4 ± 0.4
C=NCC(CC)(N=C)SC | C=NCC/N=C(/CC)SC | 39.6 ± 0.7 | -8.4 ± 0.7
O=C=CCO/N=C(\F)Cl | C=CC(=O)C(F)(Cl)N=O | 41.4 ± 0.6 | 7.3 ± 0.6
C=C=C1CCC(=O)O1 | O=C1CCC#CCO1 | 75.9 ± 0.4 | 29.9 ± 0.3